Computed barriers and reaction energies (gas phase, no zero-point energy; relative to separate molecules; from a machine-learned potential)

CO[CH2:2]/C=[CH:1]\C(C=O)[CH:3]=[O:4] → CO/[CH:2]=C\[C@@H:1]1[C@H](C=O)[C@@H:3]1[OH:4] (rearrangement): broken C2–H5; formed C1–C3, O4–H5; barrier 187 ± 2 kJ/mol; reaction energy +38 ± 2 kJ/mol

COC/C=C\[CH:1](C=O)C=[O:2] → COC/C=C\[C:1](C=O)=C\[OH:2] ([1,3] hydrogen shift): broken C1–H3; formed O2–H3; barrier 264 ± 2 kJ/mol; reaction energy -29 ± 2 kJ/mol

FCO[C:3]1=[N:4]C1.O=C1C[C:2]1=C=[NH:1] → O=C1C[C@:2]1(C#[N:1])[C@:3]1(OCF)C[NH:4]1 (addition): broken N1–H5; formed C2–C3, H5–N4; barrier 44 ± 4 kJ/mol; reaction energy -249 ± 4 kJ/mol

FCO[C:3]1=N[CH2:4]1.N=[C:1]=[C:2]1CC1=O → N=[CH:1][C@:2]1([C@:3]2(OCF)N=[CH:4]2)CC1=O (addition): broken C4–H5; formed C1–H5, C2–C3; barrier 113 ± 4 kJ/mol; reaction energy -149 ± 4 kJ/mol

FCO[C:3]1=N[CH2:4]1.N=C=C1C[C:1]1=[O:2] → N=C=C1C[C@:1]1([OH:2])[C@@:3]1(OCF)N=[CH:4]1 (addition): broken C4–H5; formed C1–C3, O2–H5; barrier 175 ± 4 kJ/mol; reaction energy -98 ± 4 kJ/mol

FCO[C:3]1=N[CH2:4]1.N=C=C1C[C:1]1=[O:2] → N=C=C1C[C@H:1]1[O:2][C@@:3]1(OCF)N=[CH:4]1 (addition): broken C4–H5; formed C1–H5, O2–C3; barrier 177 ± 4 kJ/mol; reaction energy -67 ± 4 kJ/mol

F[CH2:3]OC1=NC1.N=[C:1]=C1CC1=[O:2] → N=[C:1](C1=C([OH:2])C1)[CH:3](F)OC1=NC1 (addition): broken C3–H4; formed C1–C3, O2–H4; barrier 269 ± 4 kJ/mol; reaction energy -81 ± 4 kJ/mol